Lowest calculated barriers found (electronic energies, gas phase; products apart; closed-shell steps only)

Start: C=CCN(NO)NCC
  C=CCO.CCNN=N   activation energy 176 ± 3 kJ/mol, ΔE = -100 ± 3 kJ/mol
  C=CCNNCC.N=O   activation energy 178 ± 3 kJ/mol, ΔE = 87 ± 9 kJ/mol
  C=CC/N=N\O.CCN   activation energy 244 ± 3 kJ/mol, ΔE = -63 ± 3 kJ/mol
  CCNN1CC(C)N1O   activation energy 352 ± 3 kJ/mol, ΔE = -2 ± 3 kJ/mol

Start: CC(=O)N1C=CNCO1
  C=O.CC(=O)/N=C/C=N   activation energy 86 ± 3 kJ/mol, ΔE = -4 ± 3 kJ/mol  (retro-[4+2] cycloaddition)
  C=O.CC(=O)/N=C\C=N   activation energy 115 ± 3 kJ/mol, ΔE = -2 ± 3 kJ/mol  (retro-[4+2] cycloaddition)
  C=N/C=C\N(O)C(C)=O   activation energy 201 ± 3 kJ/mol, ΔE = 30 ± 3 kJ/mol

Start: COC1=CC1/C=N/Br
  CO[C]/C=C\C=N\Br   activation energy 107 ± 2 kJ/mol, ΔE = 26 ± 2 kJ/mol  (ring opening)
  CO[C]/C=C/C=N/Br   activation energy 119 ± 2 kJ/mol, ΔE = 35 ± 2 kJ/mol  (ring opening)
  COC1=CC/1=C/NBr   activation energy 269 ± 3 kJ/mol, ΔE = 49 ± 2 kJ/mol  ([1,3] hydrogen shift)

Start: C=C(CF)CC(C)CCC
  C/C=C/CC.C=C(C)CF   activation energy 245 ± 3 kJ/mol, ΔE = 89 ± 3 kJ/mol
  C=C(C)CF.C=CCCC   activation energy 256 ± 3 kJ/mol, ΔE = 98 ± 3 kJ/mol
  C=C.C=C(CF)CC(C)C   activation energy 403 ± 9 kJ/mol, ΔE = 106 ± 3 kJ/mol  (loss of ethylene)
  CCC[C@H]1C[C@](C)(CF)C1   activation energy 412 ± 3 kJ/mol, ΔE = 1 ± 3 kJ/mol
  CC[C@@H]1C[C@H](CF)C[C@H]1C   activation energy 422 ± 3 kJ/mol, ΔE = -75 ± 3 kJ/mol
  CCC[C@@H]1CC[C@H](CF)C1   activation energy 434 ± 3 kJ/mol, ΔE = -65 ± 3 kJ/mol

Start: BNO[C@@]1(C)C[C@H]1N
  BNOC(C)(C)C=N   activation energy 241 ± 9 kJ/mol, ΔE = -53 ± 2 kJ/mol

Start: C=C/C=C(\OCCN)C(C)N
  C/C=C\[C-](/[O+]=C/CN)C(C)N   activation energy 202 ± 3 kJ/mol, ΔE = 178 ± 3 kJ/mol  ([1,6] hydrogen shift)
  CC(N)C(=O)/C=C\CCCN   activation energy 228 ± 3 kJ/mol, ΔE = -78 ± 3 kJ/mol  ([1,5] shift of a group)
  C=C/C=[C-]\[OH+]CCN.CC=N   activation energy 368 ± 3 kJ/mol, ΔE = 375 ± 3 kJ/mol
  C=C/C=C(\OC)C(C)N.C=N   activation energy 471 ± 3 kJ/mol, ΔE = 104 ± 3 kJ/mol